Calculated reactions (gas phase, electronic energies; relative to separate molecules; closed-shell steps only; from a machine-learned potential, ±0.6 kcal/mol)

{"reactant": "CCCC/C=C(/O)S", "reactions_kcal_mol": [{"product": "CCCCC=C=S.O", "barrier": 41.8, "type": "loss of water"}, {"product": "CCCCCC(O)=S", "barrier": 46.1}, {"product": "CCC/C=C\\C(O)=S.[H][H]", "barrier": 48.7, "type": "loss of hydrogen"}, {"product": "CCCCC=C=O.S", "barrier": 51.3, "type": "loss of hydrogen sulfide"}, {"product": "CCCCCC(=O)S", "barrier": 53.6, "type": "[1,3] hydrogen shift"}, {"product": "C=CC(O)=S.CCC", "barrier": 60.4}, {"product": "C=CC.C=CC(O)S", "barrier": 62.5, "type": "loss of propene"}]}

{"reactant": "C=CNC(C)(C)C=S", "reactions_kcal_mol": [{"product": "CC1(C)[NH+]=CCC1[S-]", "barrier": 21.6, "type": "ring closure (ring of 5)"}, {"product": "CC(C)=CSCC=N", "barrier": 31.3, "type": "[3,3] sigmatropic shift"}, {"product": "C=C=N.CC(C)=CS", "barrier": 56.8}, {"product": "CC(C)=C=S.CC=N", "barrier": 62.2}, {"product": "C/C=N/C(C)(C)C=S", "barrier": 62.5, "type": "[1,3] hydrogen shift"}]}

{"reactant": "CSC=C=C(CN)C(C)=O", "reactions_kcal_mol": [{"product": "CSC#C/C(CN)=C(/C)O", "barrier": 44.1, "type": "[1,5] hydrogen shift"}, {"product": "C#CC(CN)C(C)=O.C=S", "barrier": 50.5}, {"product": "CSc1cc(CN)c(C)o1", "barrier": 50.6}, {"product": "CC(=O)/C(CN)=C(\\C)C=S", "barrier": 75.4, "type": "[1,3] shift of a group"}, {"product": "CSC1=CNCC1C(C)=O", "barrier": 86.7}]}

{"reactant": "CC1(F)CCCB1S", "reactions_kcal_mol": [{"product": "CCCC(C)(F)B=S", "barrier": 50.7}, {"product": "CC(F)CCCB=S", "barrier": 50.7}, {"product": "CC(F)CC/C=B\\S", "barrier": 68.3}]}

{"reactant": "COCOC(=O)NOC", "reactions_kcal_mol": [{"product": "COCO/C(O)=N\\OC", "barrier": 50.3, "type": "[1,3] hydrogen shift"}, {"product": "C=O.COCOC(=N)O", "barrier": 53.3, "type": "loss of formaldehyde"}, {"product": "COCO.CON=C=O", "barrier": 55.6}, {"product": "C=O.CONC(=O)OC", "barrier": 82.7, "type": "loss of formaldehyde"}, {"product": "CONC1(O)COCO1", "barrier": 84.0}]}

{"reactant": "CC(=S)/N=C/Br.COC(C)F", "reactions_kcal_mol": [{"product": "COC(C)(F)S/C(C)=N\\CBr", "barrier": 42.6, "type": "addition"}, {"product": "CO[C@H](F)C[C@H](Br)/N=C(/C)S", "barrier": 42.8, "type": "addition"}, {"product": "C/C(=N/CBr)SCOC(C)F", "barrier": 43.6, "type": "addition"}, {"product": "C/C(S)=N/[C@H](Br)CO[C@@H](C)F", "barrier": 43.8, "type": "addition"}, {"product": "CO[C@](C)(F)[C@@H](Br)/N=C(/C)S", "barrier": 48.4, "type": "addition"}]}